Lowest calculated barriers found (electronic energies, gas phase; products apart; closed-shell steps only)

Reactant: COC(C)(/C=C(/Cl)CO)ON
Product: CO/C(C)=C/C(Cl)CO.N=O
Barrier: 234 ± 3 kJ/mol
Reaction energy: 113 ± 3 kJ/mol

Reactant: COC(C)(/C=C(/Cl)CO)ON
Product: C=O.COC(C)(/C=C/Cl)ON
Barrier: 402 ± 3 kJ/mol
Reaction energy: 88 ± 3 kJ/mol

Reactant: CBCC(C)(F)CF
Product: C=C(C)CF.CBF
Barrier: 58 ± 2 kJ/mol
Reaction energy: -73 ± 2 kJ/mol

Reactant: CBCC(C)(F)CF
Product: CBF.CC1(F)CC1
Barrier: 188 ± 2 kJ/mol
Reaction energy: -50 ± 2 kJ/mol

Reactant: CBCC(C)(F)CF
Product: CB(F)CC(C)(C)F
Barrier: 212 ± 3 kJ/mol
Reaction energy: -240 ± 2 kJ/mol

Reactant: CBCC(C)(F)CF
Product: CB/C=C(\C)CF.F
Barrier: 218 ± 2 kJ/mol
Reaction energy: 55 ± 2 kJ/mol

Reactant: CBCC(C)(F)CF
Product: C=C(CF)CBC.F
Barrier: 247 ± 2 kJ/mol
Reaction energy: 69 ± 2 kJ/mol

Reactant: CBCC(C)(F)CF
Product: CBC/C(C)=C\F.F
Barrier: 258 ± 2 kJ/mol
Reaction energy: 63 ± 2 kJ/mol

Reactant: CBCC(C)(F)CF
Product: B=CC(C)(F)CF.C
Barrier: 260 ± 2 kJ/mol
Reaction energy: 199 ± 2 kJ/mol

Reactant: CC#COC(C)=C(C)C
Product: C=C=C(C)C.CC=C=O
Barrier: 190 ± 2 kJ/mol
Reaction energy: 1 ± 2 kJ/mol

Reactant: CC#COC(C)=C(C)C
Product: C=C(C)/C(C)=[O+]\[C-]=C\C
Barrier: 202 ± 2 kJ/mol
Reaction energy: 134 ± 8 kJ/mol

Reactant: CC#COC(C)=C(C)C
Product: CC1=[C-][O+]=C(C)C1(C)C
Barrier: 215 ± 2 kJ/mol
Reaction energy: 58 ± 2 kJ/mol

Reactant: CC#COC(C)=C(C)C
Product: CC1(C)[C@@]2(C)O[C][C@@]12C
Barrier: 227 ± 2 kJ/mol
Reaction energy: 138 ± 2 kJ/mol

Reactant: CC1(CS)NCS1
Product: C/C(CS)=[NH+]/C[S-]
Barrier: 112 ± 2 kJ/mol
Reaction energy: 50 ± 2 kJ/mol

Reactant: CC1(CS)NCS1
Product: C/C(CS)=[NH+]\C[S-]
Barrier: 121 ± 2 kJ/mol
Reaction energy: 60 ± 2 kJ/mol

Reactant: CC1(CS)NCS1
Product: C=[NH+]C(C)([S-])CS
Barrier: 135 ± 2 kJ/mol
Reaction energy: 74 ± 2 kJ/mol